Calculated reaction energies (gas phase, no zero-point energy; reactants and products apart; closed-shell steps only)

Reactions of CN(C#N)/C=N/N
1. C/N=C/N(N)C#N; reaction energy 3.3 ± 0.5 kcal/mol  ([1,3] shift of a group)
2. CN(C#N)/[C-]=N/[NH3+]; reaction energy 44.1 ± 0.6 kcal/mol  ([1,3] hydrogen shift)
3. CN(N)/C=N/C#N; reaction energy -7.1 ± 0.5 kcal/mol  ([1,3] shift of a group)
4. CN1C(=N)C1N=N; reaction energy 36.5 ± 0.5 kcal/mol
Reactions of CCC(=O)OBr.CO/N=C(/C)F
1. C=C(F)N(OC)C(O)(CC)OBr; reaction energy 15.9 ± 0.8 kcal/mol  (addition)
2. C/C=C(/OBr)OC(C)(F)NOC; reaction energy 16.1 ± 0.8 kcal/mol  (addition)
3. CO/N=C(/C)C(C)C(=O)OBr.F; reaction energy -8.9 ± 0.8 kcal/mol
4. CCC(O)(C/C(F)=N/OC)OBr; reaction energy 1.4 ± 0.9 kcal/mol  (addition)
Reactions of CC1C/C1=C\Br.NC(=O)O
1. C[C@@H]1C[C@@]1(CBr)OC(=N)O; reaction energy -7.7 ± 0.7 kcal/mol  (addition)
2. C[C@@H]1C[C@@H]1[C@@H](Br)OC(=N)O; reaction energy -5.8 ± 0.7 kcal/mol  (addition)
Reactions of Cl[C@@]12CC[C@@H]1CON2
1. C1CC2CON=C12.Cl; reaction energy 19.9 ± 0.6 kcal/mol  (loss of hydrogen chloride)
2. C=CCONC(=C)Cl; reaction energy 18.9 ± 0.6 kcal/mol
3. Cl[C-]1C2CC[NH+]1OC2; reaction energy 43.2 ± 0.6 kcal/mol  ([1,2] shift of a group)
4. NOCC1CC=C1Cl; reaction energy 20.7 ± 0.6 kcal/mol
5. CCC1CON=C1Cl; reaction energy -13.0 ± 0.6 kcal/mol
6. ClC1=NOCCCC1; reaction energy -8.8 ± 0.6 kcal/mol
Reactions of CN1C=CC(=N)N(C)C1
1. CN1C=C=C(N)N(C)C1; reaction energy 46.4 ± 0.6 kcal/mol  ([1,3] hydrogen shift)
2. CN1C=[N+](C)C([NH-])=CC1; reaction energy 31.5 ± 0.6 kcal/mol  (hydrogen shift)
3. C=CN(C)CN(C)C#N; reaction energy 18.6 ± 0.6 kcal/mol
4. C=[N+]1CC=C([NH-])N(C)C1; reaction energy 63.7 ± 2.1 kcal/mol  ([1,3] hydrogen shift)
Reactions of C=CCC(C)(Cl)SCC
1. C=C(Cl)SCC.C=CC; reaction energy 24.8 ± 0.6 kcal/mol  (loss of propene)
2. C=C/C=C(/C)Cl.CCS; reaction energy 17.1 ± 0.6 kcal/mol
3. C=CCC(=C)Cl.CCS; reaction energy 23.9 ± 0.6 kcal/mol
4. C[C@@H]1CCC[C@](C)(Cl)S1; reaction energy -23.0 ± 0.6 kcal/mol
5. C=CCC(Cl)CSCC; reaction energy 2.8 ± 0.6 kcal/mol